Lowest calculated barriers found (gas phase, electronic energies; reactants and products apart; closed-shell steps only)

N=C1C(=S)C1O
1. [NH-]/C(C#[S+])=C\O; ΔE 7 ± 2 kcal/mol; barrier 9 ± 1 kcal/mol

C[C@@]1(F)CCCC[C@@H]1N
1. CC1=CCCCC1N.F; ΔE 18 ± 1 kcal/mol; barrier 63 ± 1 kcal/mol
2. CC(F)CCCCC=N; ΔE 21 ± 1 kcal/mol; barrier 105 ± 1 kcal/mol

CC(=O)c1nnc[nH]1.O=C1C=NC1
1. C[C@@H](O[C@H]1N=CC1=O)c1nnc[nH]1; ΔE -3 ± 1 kcal/mol; barrier 42 ± 1 kcal/mol
2. CC(=O)C1=NN[C@@H]([C@H]2N=CC2=O)N1; ΔE 3 ± 1 kcal/mol; barrier 55 ± 1 kcal/mol
3. CC(=O)[C@@H]1NC=NN1[C@@H]1N=CC1=O; ΔE 11 ± 1 kcal/mol; barrier 58 ± 1 kcal/mol
4. C#[N+]CC(=O)O/C(C)=C1\[N-]N=CN1; ΔE 43 ± 2 kcal/mol; barrier 63 ± 2 kcal/mol

CCC(O)C(=O)SC(C)=O
1. CC(O)=S.CCC=O.[C-]#[O+]; ΔE 21 ± 1 kcal/mol; barrier 39 ± 1 kcal/mol
2. CC[C@@H]1O[C@@](C)(O)SC1=O; ΔE -6 ± 1 kcal/mol; barrier 40 ± 1 kcal/mol
3. CC(=O)S.CCC=O.[C-]#[O+]; ΔE 19 ± 1 kcal/mol; barrier 43 ± 1 kcal/mol
4. CC(O)=S.CCC(O)=C=O; ΔE 41 ± 1 kcal/mol; barrier 50 ± 1 kcal/mol
5. CC[C@@H]1O[C@@]1(O)SC(C)=O; ΔE 19 ± 1 kcal/mol; barrier 57 ± 1 kcal/mol
6. CC(=O)CCC(O)C(=O)S; ΔE -3 ± 1 kcal/mol; barrier 69 ± 1 kcal/mol
7. CCC(SC(C)=O)C(=O)O; ΔE -18 ± 1 kcal/mol; barrier 84 ± 1 kcal/mol
8. CC.CC(=O)SC(=O)C=O; ΔE 22 ± 1 kcal/mol; barrier 95 ± 1 kcal/mol

CN/C(C)=C(/F)CS
1. C=C(F)/C(C)=N/C.S; ΔE 14 ± 1 kcal/mol; barrier 28 ± 1 kcal/mol
2. C/N=C(\C)C(F)CS; ΔE -7 ± 1 kcal/mol; barrier 37 ± 1 kcal/mol

C=C[C@@H]1C[C@@]1(C)CC
1. C=C(CC)C/C=C/C; ΔE -6 ± 1 kcal/mol; barrier 51 ± 1 kcal/mol
2. C/C=C\C=C(/C)CC; ΔE -10 ± 1 kcal/mol; barrier 60 ± 1 kcal/mol
3. C/C=C/C/C(C)=C/C; ΔE -7 ± 1 kcal/mol; barrier 62 ± 1 kcal/mol

CC(N)(N)CC(O)O
1. CC(N)(N)CC=O.O; ΔE 15 ± 1 kcal/mol; barrier 49 ± 1 kcal/mol
2. CC(=N)CC(O)O.N; ΔE 12 ± 1 kcal/mol; barrier 53 ± 1 kcal/mol
3. CC(N)(N)/C=C/O.O; ΔE 23 ± 1 kcal/mol; barrier 75 ± 1 kcal/mol
4. CC(N)(N)/C=C\O.O; ΔE 18 ± 1 kcal/mol; barrier 77 ± 1 kcal/mol
5. CC(N)(N)CC(=O)O.[H][H]; ΔE 9 ± 1 kcal/mol; barrier 85 ± 1 kcal/mol
6. CC(C)(N)N.O=CO; ΔE 4 ± 1 kcal/mol; barrier 88 ± 1 kcal/mol

C/C=N/C(C)(C)C(C)F
1. C=CC(C)(C)/N=C/C.F; ΔE 17 ± 1 kcal/mol; barrier 59 ± 1 kcal/mol
2. C=CNC(C)(C)C(C)F; ΔE 5 ± 1 kcal/mol; barrier 67 ± 1 kcal/mol

OC1=CN=CC1
1. OC1=CCN=C1; ΔE -3 ± 1 kcal/mol; barrier 30 ± 1 kcal/mol
2. OC1C=CN=C1; ΔE 7 ± 1 kcal/mol; barrier 34 ± 1 kcal/mol
3. O=C1CC=NC1; ΔE -10 ± 1 kcal/mol; barrier 67 ± 1 kcal/mol
4. O=C1C=NCC1; ΔE -10 ± 1 kcal/mol; barrier 90 ± 1 kcal/mol

C/C(Cl)=C(/Br)N1OS1.NC(F)C1=CN1
1. C=C(Cl)[C@@](Br)(N1OS1)[C@@]1([C@@H](N)F)CN1; ΔE -58 ± 1 kcal/mol; barrier 21 ± 1 kcal/mol
2. C/C(Cl)=C(/Br)[N-]OS[NH+]1C=C1C(N)F; ΔE -3 ± 1 kcal/mol; barrier 22 ± 1 kcal/mol

CCSCC(CC)SC
1. CCCC(SC)SCC; ΔE -1 ± 1 kcal/mol; barrier 95 ± 1 kcal/mol

CC1CC=C1C#N
1. C=C/C(C#N)=C/C; ΔE -11 ± 1 kcal/mol; barrier 33 ± 1 kcal/mol
2. C=C/C(C#N)=C\C; ΔE -9 ± 1 kcal/mol; barrier 39 ± 1 kcal/mol
3. C=CCC=C=C=N; ΔE 36 ± 1 kcal/mol; barrier 74 ± 1 kcal/mol